Isomers, calculated energies in kcal/mol (gas phase, electronic energies; best shapes found; machine-learned potential)

isomer,energy
CC1=CN(PBr)CC1,0.0
CC1=C(Br)N(P)CC1,27.6 ± 0.6
CC1(/C(Br)=N/P)CC1,36.1 ± 0.6
CC1C[CH-][N+](P)=C1Br,60.6 ± 0.6

---

isomer,energy
CC(C)C[SiH2]O,0.0
CCC(O)C[SiH3],39.7 ± 0.4
CC(CO)C[SiH3],42.1 ± 0.4

---

isomer,energy
N[C@H]1COC[C@H]1S,0.0
N=CCOCCS,14.2 ± 0.5
COCC(N)C=S,17.0 ± 0.5
NCCOCC=S,18.9 ± 0.5

---

isomer,energy
C=C(C)C(F)F,0.0
CC(C)=C(F)F,3.3 ± 0.4
C=C(F)C(C)F,5.8 ± 0.4
C/C(=C\F)CF,8.3 ± 0.4
C[C@]1(F)C[C@@H]1F,17.2 ± 0.4

---

isomer,energy
CC(O)(CF)C(=O)CO,0.0
CC(O)(CF)/C(O)=C/O,7.2 ± 0.6
C=C(CF)C(O)(O)CO,7.4 ± 0.6
C/C(=C/F)C(O)(O)CO,9.1 ± 0.6
C[C@]1(CF)O[C@@]1(O)CO,19.2 ± 0.6

---

isomer,energy
CC12CC(C1=O)[S+]2N=C=[C-]Br,0.0
C=CC1=C(C)SN(C#CBr)O1,5.8 ± 0.8
CC1(/[S+]=N/C#CBr)CC=C1[O-],8.0 ± 2.2
CC12CC=C1ON(C#CBr)S2,25.4 ± 0.8